Partners for CC(C)(C)C#N: lowest calculated barriers found (gas phase, electronic energies; relative to separate molecules; closed-shell steps only; machine-learned potential, ±2 kJ/mol)

barrier and reaction energy in kJ/mol
ozone → CC(C)(C)C1=NOOO1   76   -80
methylenetrimethylphosphorane → C=P(C)(C)CC(=N)C(C)(C)C   99   -20
hydrogen bromide → CC(C)(C)C(=N)Br   113   -21
hydrazine → CC(C)(C)C(=N)NN   220   -57
methylamine → CNC(=N)C(C)(C)C   222   -49
water → CC(C)(C)C(=N)O   230   -34